Hydrogen shift: 12 computed examples (electronic energies, gas phase; closed-shell steps only)

barrier, reaction energy in kcal/mol
- FC(Cl)OC1=NNCCO1 → FC(Cl)OC1=N[NH2+]C[CH-]O1: 74 ± 1, +64 ± 1
- CC1(O)C=CNN1 → CC1(O)CC=[NH+][N-]1: 52 ± 1, +11 ± 1
- CC1=C[C@]12CCN[C@@H](C)C2 → CC1=C[C@]12[CH-]C[NH2+][C@@H](C)C2: 74 ± 1, +69 ± 1
- CC1=C(F)C(F)CSC1=O → CC1=C([O-])[S+]=C[C@H](F)[C@@H]1F: 69 ± 1, +55 ± 2
- NC1=[NH+][CH-]OC1 → NC1=COCN1: 27 ± 1, -38 ± 1
- CCN1CCC=C1Br → CC[N+]1=CCC[C-]1Br: 59 ± 1, +26 ± 1
- O=CC1=NCCON1 → [O-]/C=C1/N=CCO[NH2+]1: 50 ± 1, +32 ± 1
- CC1(C)CBCO1 → CC1(C)C=[BH-]C[OH+]1: 56 ± 1, +45 ± 1
- CC1(F)COCC1=S → C[C@]1(F)C=[O+]C[C@@H]1[S-]: 67 ± 1, +46 ± 2
- CN1CC(O)=C([SiH3])S1 → CN1C=C(O)[C-]([SiH3])[SH+]1: 56 ± 1, +44 ± 1
- C=C(N)C1ONCPO1 → C=C(N)C1O[NH2+]C[P-]O1: 61 ± 1, +43 ± 1
- FCC1=COCC1 → FCC1C=[O+][CH-]C1: 71 ± 1, +48 ± 1